Calculated reaction energies (electronic energies, gas phase; products apart; from a machine-learned potential, ±0.5 kcal/mol)

Reactant: C/C=C(C=O)/C(O)=C\N
Product: CC/C(C=O)=C(/O)C=N
Reaction energy: -13 kcal/mol

Reactant: C/C=C(C=O)/C(O)=C\N
Product: C=CC(=C\O)/C(O)=C\N
Reaction energy: 9 kcal/mol

Reactant: C/C=C(C=O)/C(O)=C\N
Product: C/C=C1\[C@H](O)[C@]1(O)C=N
Reaction energy: 30 kcal/mol

Reactant: C/C=C(C=O)/C(O)=C\N
Product: C/C=C1/C(=O)[C@H](N)[C@H]1O
Reaction energy: 4 kcal/mol

Reactant: C/C=C(C=O)/C(O)=C\N
Product: CC=C=CO.NC=C=O
Reaction energy: 50 kcal/mol

Reactant: C/C=C(C=O)/C(O)=C\N
Product: C/C=C(\C=O)C(=O)CN
Reaction energy: -7 kcal/mol

Reactant: C=C(C=O)NP
Product: C/C(=C/[O-])[NH+]=P
Reaction energy: 7 kcal/mol

Reactant: C=C(C=O)NP
Product: OC1C/C1=N\P
Reaction energy: 40 kcal/mol

Reactant: C=C(C=O)NP
Product: C/C(=C\[O-])[NH+]=P
Reaction energy: 9 kcal/mol

Reactant: C=C(C=O)NP
Product: PNC1=COC1
Reaction energy: 38 kcal/mol

Reactant: C=C(C=O)NP
Product: C=C1COPN1
Reaction energy: -12 kcal/mol

Reactant: C=C(C=O)NP
Product: C/C(C=O)=N/P
Reaction energy: 8 kcal/mol

Reactant: C=C(C=O)NP
Product: C=C1NPC1O
Reaction energy: 14 kcal/mol